Isomers by computed energy, kJ/mol (gas phase, electronic energies; best shapes found; machine-learned potential, ±2 kJ/mol)

isomer,energy
c1c[nH]cn1,0
C1=NC=NC1,69
C1=NCN=C1,69
[C-]#[N+]/C=C\N,142

---

isomer,energy
C=CC1=C(SC=O)C=NC1,0
C=CC1(C=O)CN1C=C=S,231
C=CC12CN1C=C2SC=O,234

---

isomer,energy
C#C/C(C)=C\BC=C,0
C#CC(=C)CBC=C,25
C#CC1(C)CB1C=C,61

---

isomer,energy
C[C@H]1NCSC[C@@H]1CO,0
C/C=N/CSCCCO,58
C=CNCSCCCO,74